Computed activation energies (gas phase, no zero-point energy; relative to separate molecules; closed-shell steps only; machine-learned potential)

{"reactant": "C=C(C)O/C(=N\\CC)ON", "reactions_kcal_mol": [{"product": "CC/N=C1/ONC(C)(C)O1", "barrier": 54.8, "error": 0.7}, {"product": "C#CC.CCNC(=O)ON", "barrier": 56.4, "error": 0.7}, {"product": "C/C=N\\C(=O)ON.C=CC", "barrier": 61.1, "error": 0.7, "type": "loss of propene"}]}

* * *

{"reactant": "C=C/C=C/S.CC1(N2OC(=O)O2)NO1", "reactions_kcal_mol": [{"product": "C=C[C@H](C=S)C1(O)ON([C@@]2(C)NO2)O1", "barrier": 39.9, "error": 1.0, "type": "addition"}, {"product": "C/C=C\\[C@H](S)C[C@@]1(N2OC(=O)O2)NO1", "barrier": 53.9, "error": 1.0, "type": "addition"}, {"product": "C[C@]1(N2OC3(OCC=C[C@@H]3S)O2)NO1", "barrier": 59.5, "error": 1.0, "type": "[4+2] cycloaddition"}]}

* * *

{"reactant": "C[C@H](CS)C[C@](C)(S)[C@H](C)O", "reactions_kcal_mol": [{"product": "C/C(=C\\[C@H](C)CS)[C@H](C)O.S", "barrier": 58.5, "error": 0.8, "type": "loss of hydrogen sulfide"}, {"product": "C/C(O)=C(/C)CC(C)CS.S", "barrier": 71.0, "error": 0.8, "type": "loss of hydrogen sulfide"}, {"product": "C=C(C)C[C@](C)(S)[C@H](C)O.S", "barrier": 71.5, "error": 0.8, "type": "loss of hydrogen sulfide"}, {"product": "CC(=S)CC(C)CS.CCO", "barrier": 78.5, "error": 0.8, "type": "loss of ethanol"}, {"product": "C[C@H](O)[C@@](C)(CS)[C@H](C)CS", "barrier": 81.0, "error": 0.8}, {"product": "CC=O.C[C@H](CS)C[C@H](C)S", "barrier": 91.7, "error": 0.8, "type": "loss of acetaldehyde"}, {"product": "C=CO.C[C@H](CS)C[C@H](C)S", "barrier": 106.5, "error": 0.8}]}

* * *

{"reactant": "COC/C=C/CS", "reactions_kcal_mol": [{"product": "C=CCCS.C=O", "barrier": 50.1, "error": 0.5, "type": "loss of formaldehyde"}, {"product": "COCCC1CS1", "barrier": 56.5, "error": 0.5}, {"product": "COCC/C=C\\S", "barrier": 58.7, "error": 0.5}, {"product": "C=C/C=C/OC.S", "barrier": 68.2, "error": 0.5, "type": "loss of hydrogen sulfide"}, {"product": "C=C/C=C\\S.CO", "barrier": 83.7, "error": 0.5, "type": "loss of methanol"}]}